Computed reactions and their energies (gas phase, no zero-point energy; reactants and products apart; ±0.02 eV)

reactant: ClCC(=[O:1])[O:2][CH:3]1C=[CH:4]1
product: C1=[C:4]=[CH:3]1.ClCC([OH:1])=[O:2]
bonds: broken O2–C3, C4–H5; formed O1–H5
reaction energy: 1.79 eV

reactant: ClC[C:2](OC1[CH:3]=[CH:4]1)=[O:1]
product: ClC[C@:2]12O[C@@H]3[C@H:3]([O:1]1)[C@@H:4]32
bonds: formed O1–C3, C2–C4
reaction energy: 1.34 eV

reactant: Cl[CH2:2]C(OC1[CH:3]=[CH:4]1)=[O:1]
product: Cl/[CH:2]=C1\O[C@H]2[C@@H:3]([O:1]1)[CH2:4]2
bonds: broken C2–H5; formed O1–C3, C4–H5
reaction energy: -0.06 eV

reactant: O=[C:1]([CH2:2]Cl)[O:3][CH:4]1C=[CH:5]1
product: Cl[CH2:2][CH:5]1C=[CH:4]1.O=[C:1]=[O:3]
bonds: broken C1–C2, O3–C4; formed C2–C5
reaction energy: -0.67 eV

reactant: O=[C:1]([CH2:2]Cl)[O:3]C1C=C1
product: C1=CC1[OH:3].O=[C:1]=[CH:2]Cl
bonds: broken C1–O3, C2–H4; formed O3–H4
reaction energy: 1.94 eV

reactant: CC/[N:1]=N\[CH2:2][CH:3](C)[NH2:4]
product: CC[NH:1]N=[CH2:2].C[CH:3]=[NH:4]
bonds: broken C2–C3, N4–H5; formed N1–H5
reaction energy: 0.55 eV

reactant: CC/[N:1]=N\[CH2:2][CH:3](N)[CH3:4]
product: CC[NH:1]N=[CH2:2].N[CH:3]=[CH2:4]
bonds: broken C2–C3, C4–H5; formed N1–H5
reaction energy: 0.68 eV

reactant: CC/N=N\[CH2:1][CH:2](C)[NH2:3]
product: CC/N=N\[CH:1]=[CH:2]\C.[NH3:3]
bonds: broken C1–H4, C2–N3; formed N3–H4
reaction energy: 0.56 eV

reactant: CC/N=N\C[CH:1]([CH3:2])[NH2:3]
product: CC/N=N\C[CH:1]=[CH2:2].[NH3:3]
bonds: broken C1–N3, C2–H4; formed N3–H4
reaction energy: 0.81 eV

reactant: C[C:3]#C[N:4]1[CH2:5][O:6]1.NC(N)S[CH:2]=[CH2:1]
product: C[C@:3]1(C#[N:4])[CH2:1][C@@H:2]1SC(N)N.[CH2:5]=[O:6]
bonds: broken N4–C5, N4–O6; formed C1–C3, C2–C3
reaction energy: -3.66 eV

reactant: C([CH3:3])#[C:4]N1CO1.NC(N)S[CH:2]=[CH2:1]
product: NC(N)S[CH2:2][CH2:1][C:4](=C=[CH2:3])N1CO1
bonds: broken C3–H5; formed C1–C4, C2–H5
reaction energy: -1.23 eV

reactant: C1=CC(=[NH:1])[CH2:2]O1.CSSS[C:4]#[CH:3]
product: CSSS[C:4]([NH:1]c1cco[cH:2]1)=[CH2:3]
bonds: broken C2–H5; formed N1–C4, H5–C3
reaction energy: -1.95 eV